Lowest calculated barriers found (gas phase, no zero-point energy; products apart; closed-shell steps only; machine-learned potential)

Reactions of CC(C)(C)[O+]=C=CCC(=O)O
- CC(C)C[O+]=C=CCC(=O)O: ΔE = 11.7 ± 0.4 kcal/mol   barrier 24.6 ± 0.5 kcal/mol

Reactions of CC(C)/C=N/[C@@H](F)[C@H](C)C=O
- CC(C)C/N=C\F.CC=C=O: ΔE = 24.8 ± 0.8 kcal/mol   barrier 62.0 ± 0.8 kcal/mol
- CC(C)[C@@H]1N=C(F)[C@H](C)[C@@H]1O: ΔE = -11.0 ± 0.8 kcal/mol   barrier 71.6 ± 0.8 kcal/mol
- C/C=C(F)/N=C/C(C)C.C=O: ΔE = 28.4 ± 0.8 kcal/mol   barrier 73.4 ± 0.8 kcal/mol  (loss of formaldehyde)

Reactions of ClC[C@@]12CCC[C@@H]1CC2
- C=C.ClCC1=CCCC1: ΔE = 23.9 ± 0.6 kcal/mol   barrier 72.6 ± 2.1 kcal/mol  (retro-[2+2] cycloaddition)
- C=CCCCC(=C)CCl: ΔE = 17.1 ± 0.6 kcal/mol   barrier 77.2 ± 2.1 kcal/mol
- CCC1(CCl)C=CCC1: ΔE = -2.6 ± 0.6 kcal/mol   barrier 100.2 ± 0.6 kcal/mol
- CCC1CCC=C1CCl: ΔE = -3.6 ± 0.6 kcal/mol   barrier 131.3 ± 0.7 kcal/mol

Reactions of C#CC(Cl)([SiH2]C=O)C(=C)N
- C#C[C@@]1(Cl)[SiH2][C@H](O)CC1=N: ΔE = -11.2 ± 0.7 kcal/mol   barrier 25.6 ± 0.7 kcal/mol
- C#C[C@@H](C(=C)N)[Si@H](Cl)C=O: ΔE = -42.2 ± 0.7 kcal/mol   barrier 39.4 ± 0.7 kcal/mol
- C#C[C@@]1(Cl)[SiH2]C(=O)C[C@H]1N: ΔE = -20.0 ± 0.7 kcal/mol   barrier 40.9 ± 0.7 kcal/mol
- C#C[C@@]1(Cl)[SiH2][C@@H](O)NC1=C: ΔE = -6.3 ± 0.7 kcal/mol   barrier 57.2 ± 0.7 kcal/mol
- C=C=C(Cl)[SiH2]C=O.C=C=N: ΔE = 25.8 ± 0.7 kcal/mol   barrier 61.1 ± 0.7 kcal/mol
- C#CC(Cl)(/[SiH]=C/O)C(=C)N: ΔE = 26.6 ± 0.7 kcal/mol   barrier 61.8 ± 0.7 kcal/mol  ([1,3] hydrogen shift)
- C#CC/C(N)=C(/Cl)[SiH2]C=O: ΔE = -8.1 ± 0.7 kcal/mol   barrier 72.2 ± 0.8 kcal/mol  ([1,3] shift of a group)
- C#CN.C=C=C(Cl)[SiH2]C=O: ΔE = 39.9 ± 0.7 kcal/mol   barrier 72.7 ± 0.7 kcal/mol